Retro-[2+1] cycloaddition: 4 computed examples (electronic energies, gas phase; ±0.03 eV)

(barrier; eV)
B[C@]1([C@]2(C)OC2=O)CN1 | BC1(C(C)=O)CN1.[C-]#[O+] | 1.16
C[C@H](O)C[C@]1(O)O[C@@H]1N | CC(O)CC(=O)O.[CH]N | 1.57
C/N=N/[C@H]1O[C@H]1C | CC=O.[CH]/N=N/C | 1.94
CC1(C)CC12C=N2 | C1=CN=1.C=C(C)C | 2.16